Computed reactions and their energies (electronic energies, gas phase; relative to separate molecules; products apart, ions in contact; closed-shell steps only; machine-learned potential)

reactant: COCO/C(=C\C=[O+]\C)OC
product: C=O.CO/C=C\C(=O)[O+](C)C
reaction energy: 26 ± 1 kcal/mol

reactant: CP(C)C1C=CCC1.CS
product: CS[C@@H]1CCC[C@H]1P(C)C
reaction energy: -23 ± 1 kcal/mol

reactant: CP(C)C1C=CCC1.CS
product: CS[C@@H]1CC[C@@H](P(C)C)C1
reaction energy: -22 ± 1 kcal/mol

reactant: CP(C)C1C=CCC1.CS
product: CS[C@@H]1CC[C@H](P(C)C)C1
reaction energy: -22 ± 1 kcal/mol

reactant: CO.O=[N+]([O-])C1C=CCC1
product: CO[N+](=O)C1C=CCC1.[OH-]
reaction energy: 68 ± 2 kcal/mol

reactant: C#CCC1C=CCC1.c1ccoc1
product: C=C(CC1C=CCC1)c1ccco1
reaction energy: -43 ± 1 kcal/mol

reactant: N#CC[C]O
product: C=C=N.[C-]#[O+]
reaction energy: -27 ± 1 kcal/mol

reactant: N#CC[C]O
product: N#C/C=C\O
reaction energy: -49 ± 1 kcal/mol

reactant: C1=CCC=C1.CCC1C=CCC1
product: CC[C@@H]1CC[C@H]2[C@@H]1[C@@H]1C=C[C@H]2C1
reaction energy: -26 ± 1 kcal/mol

reactant: C1=CCC=C1.CCC1C=CCC1
product: CC[C@@H]1C=C[C@@H]([C@@H]2C=CCC2)C1
reaction energy: -20 ± 1 kcal/mol

reactant: C1=CCC=C1.CCC1C=CCC1
product: CC[C@@H]1CC[C@@H](C2=CCC=C2)C1
reaction energy: -25 ± 1 kcal/mol

reactant: C=N[C@@](C)(N)[C@@H](N)NC
product: C/N=C(/C)N.C/N=C/N
reaction energy: -2 ± 1 kcal/mol

reactant: C=N[C@@](C)(N)[C@@H](N)NC
product: CN[C@@H]1NCN[C@@]1(C)N
reaction energy: -10 ± 1 kcal/mol

reactant: C=N[C@@](C)(N)[C@@H](N)NC
product: C=NC(C)(N)/C=N/C.N
reaction energy: 9 ± 1 kcal/mol

reactant: C=N[C@@](C)(N)[C@@H](N)NC
product: C=C(N)C(N)NC.C=N
reaction energy: 18 ± 1 kcal/mol

reactant: C=N[C@@](C)(N)[C@@H](N)NC
product: C=N.CNC(N)C(C)=N
reaction energy: 16 ± 1 kcal/mol

reactant: C=N[C@@](C)(N)[C@@H](N)NC
product: C[C@@]1(N)NCCN[C@@H]1N
reaction energy: -19 ± 1 kcal/mol

reactant: Br.Cc1ccc(C2C=CCC2)cc1
product: Cc1ccc([C@@H]2CC[C@@H](Br)C2)cc1
reaction energy: -20 ± 1 kcal/mol

reactant: Br.Cc1ccc(C2C=CCC2)cc1
product: C[C@@H]1C=CC([C@@H]2C=CCC2)=C[C@H]1Br
reaction energy: 12 ± 1 kcal/mol